Calculated relative energies of isomers, kcal/mol (electronic energies, gas phase; best shapes found; from a machine-learned potential, ±0.6 kcal/mol)

| isomer | energy |
|---|---|
| CCC(CBr)C[SiH2]O | 0.0 |
| OCCCC(Br)C[SiH3] | 41.4 |
| OCCC(C[SiH3])CBr | 43.1 |

---

| isomer | energy |
|---|---|
| CC1=C(N)OCC1=O | 0.0 |
| CC1C(=N)OCC1=O | 6.6 |
| CC1=C(O)COC1=N | 8.2 |
| CC(C#N)C(=O)CO | 10.4 |
| CC1C(=N)OC=C1O | 19.4 |
| CC(C=N)C(=O)C=O | 22.8 |
| CC(=C=N)C(=O)CO | 27.4 |

---

| isomer | energy |
|---|---|
| C=C(C)CC#[N+]C(C)(C)C | 0.0 |
| C=C(C)CC=[N+]=C(C)CC | 3.2 |
| C=C(C)CC1=[N+](C)C1(C)C | 26.8 |
| C=C(C)C/C=N/C[C+](C)C | 41.7 |
| C=C(C)[CH+]/C=N\C(C)(C)C | 49.0 |
| C[C+]1C[C]N(C(C)(C)C)C1 | 54.4 |

---

| isomer | energy |
|---|---|
| O=C(F)/C=C1/CCCC1O | 0.0 |
| CCCC(O)C#CC(=O)F | 40.1 |
| OC(F)=C=C1CCCC1O | 44.6 |
| CCCC(=C=C(O)F)C=O | 49.3 |